Loss of hydrogen fluoride, calculated (gas phase, electronic energies; products apart; closed-shell steps only; ±2 kJ/mol)

reaction energy, barrier in kJ/mol
CC(N)SNCF>>C=NSC(C)N.F  +51  175
FCCOC#CCl>>C=COC#CCl.F  +43  285
CC/N=C(/N)F>>CCN=C=N.F  +72  175
C[C@@]1(F)C[C@@]1(N)ON=C=O>>CC1=CC1(N)ON=C=O.F  +130  305
CS[C@@]1(F)N[C@H]1F>>CSC1=NC1F.F  +36  206
CC/C=C(/C)C(C)(F)F>>C/C=C/C(C)=C(/C)F.F  +63  271
COC1(F)CCSC1>>COC1=CCSC1.F  +72  226
C=C(F)/N=C1\CC(CC)S1>>C#C/N=C1\CC(CC)S1.F  +137  269
NO[C@@]1(N)C[C@H](F)[C@H]2ON21>>F.NO[C@@]1(N)C=C[C@H]2ON21  +79  271
OC1(F)CCNC1>>F.O=C1CCNC1  +34  173